Calculated relative energies of isomers, kcal/mol (electronic energies, gas phase; best shapes found; ±0.6 kcal/mol)

C=C(NC=N)/C(C)=N\C < C=NC1(C)NCNC1=C < C=NC(C)(N=C)C(C)=N < C=NC(C)(N=C)C(=C)N < C=NC(=C)C(C)(N)N=C
0.0, 1.7, 9.1, 12.5, 14.0